Computed reactant, transition state and product (gas phase, no zero-point energy; ±0.6 kcal/mol)

CC(C=N)C(C)(C)NS → CC(C=N)C(C)(C)[NH2+][S-]

23
reactant, positions in Å
C 1.09 -1.54 -0.66
C 0.87 -0.27 0.15
C 1.54 0.93 -0.48
N 2.12 0.86 -1.61
C -0.61 0.10 0.48
C -0.66 0.93 1.75
C -1.47 -1.15 0.67
N -1.13 0.99 -0.58
S -1.46 0.35 -2.13
H 0.71 -2.40 -0.13
H 0.61 -1.49 -1.63
H 2.16 -1.68 -0.83
H 1.35 -0.41 1.12
H 1.49 1.86 0.09
H 2.51 1.77 -1.85
H -0.03 1.82 1.67
H -1.68 1.25 1.96
H -0.32 0.34 2.60
H -1.05 -1.80 1.43
H -1.57 -1.71 -0.26
H -2.47 -0.85 1.00
H -1.95 1.49 -0.26
H -0.36 0.81 -2.74

23
transition state, 26 kcal/mol above the reactant
C 1.07 -1.63 -0.58
C 0.82 -0.32 0.19
C 1.70 0.69 -0.45
N 1.31 1.51 -1.35
C -0.67 0.11 0.38
C -0.72 1.04 1.60
C -1.54 -1.11 0.62
N -1.14 0.92 -0.75
S -1.22 0.16 -2.37
H 0.59 -2.45 -0.05
H 0.65 -1.56 -1.59
H 2.14 -1.85 -0.63
H 1.23 -0.47 1.19
H 2.76 0.68 -0.22
H 1.97 2.11 -1.82
H -0.06 1.89 1.47
H -1.74 1.41 1.74
H -0.43 0.50 2.51
H -1.13 -1.75 1.41
H -1.64 -1.68 -0.30
H -2.53 -0.78 0.93
H -2.05 1.29 -0.53
H 0.29 1.50 -1.61

23
product, 4 kcal/mol relative to the reactant
C 1.09 -1.68 -0.63
C 0.87 -0.36 0.12
C 1.77 0.68 -0.48
N 1.40 1.84 -0.86
C -0.60 0.09 0.32
C -0.67 1.11 1.46
C -1.51 -1.09 0.64
N -1.13 0.79 -0.90
S -1.39 -0.13 -2.44
H 0.60 -2.50 -0.11
H 0.69 -1.61 -1.64
H 2.15 -1.89 -0.67
H 1.25 -0.51 1.14
H 2.81 0.36 -0.57
H 2.17 2.37 -1.26
H -0.03 1.97 1.26
H -1.70 1.46 1.59
H -0.36 0.65 2.39
H -1.11 -1.65 1.48
H -1.61 -1.74 -0.23
H -2.50 -0.73 0.90
H -2.03 1.20 -0.65
H -0.47 1.55 -1.10

Bond lengths, start to saddle to product (Å; atoms in order): S9–H23 1.34, 2.16, 2.34; N8–H23 2.30, 1.77, 1.03